Calculated reactions, lowest barriers found (gas phase, no zero-point energy; products apart; closed-shell steps only; ±0.8 kcal/mol)

C=C1CC(Br)OC1(C)C

| product | reaction energy (kcal/mol) | barrier (kcal/mol) | kind |
|---|---|---|---|
| Br.C=C1C=COC1(C)C | 15.3 | 32.7 | loss of hydrogen bromide |
| CC(C)=C(CBr)CC=O | 5.7 | 43.5 |  |
| C=C1C(Br)COC1(C)C | 4.9 | 60.8 |  |
| C=C(C)C(=C)CC(O)Br | 11.5 | 63.1 |  |
| C=C(/C=C/Br)C(C)(C)O | 14.8 | 83.8 |  |

---

CC[C@@H](C)[C@H](C#CBr)NBS

| product | reaction energy (kcal/mol) | barrier (kcal/mol) | kind |
|---|---|---|---|
| C=CCC.SBNC=C=CBr | 17.1 | 55.0 |  |
| C/C=C/C.SBNC=C=CBr | 14.6 | 57.9 |  |
| CCC(C)C=C=CBr.N=BS | 19.0 | 58.7 |  |

---

CC(C)C1(OC(N)=O)OC1=O

| product | reaction energy (kcal/mol) | barrier (kcal/mol) | kind |
|---|---|---|---|
| CC(C)C(=O)OC(N)=O.[C-]#[O+] | -20.4 | 17.2 | retro-[2+1] cycloaddition |
| CC(C)=C(OC(N)=O)C(=O)O | -25.1 | 33.2 |  |
| CC(C)C1(OC(=N)O)OC1=O | 19.9 | 54.3 | [1,3] hydrogen shift |